Loss of hydrogen bromide: 6 computed examples (gas phase, no zero-point energy; products apart; closed-shell steps only; ±0.6 kcal/mol)

barrier, reaction energy in kcal/mol
O=CCC(O)Br>>Br.O=C/C=C/O  43.0  16.0
C[C@](O)(Br)[C@@](C)(Br)ON>>Br.C=C(O)C(C)(Br)ON  36.2  20.6
C[C@H]1CCC[C@@H]1Br>>Br.CC1=CCCC1  46.9  17.7
C[C@H](N(C)O)[C@@](F)(Br)CN>>Br.CC(/C(F)=C/N)N(C)O  50.0  17.6
C/C=C(Br)\C(Cl)=N\C>>Br.C=NC(Cl)=C=CC  72.5  35.7
CCCC(C)CCBr>>Br.C=CC(C)CCC  57.4  20.5